Calculated reactions, lowest barriers found (electronic energies, gas phase; reactants and products apart; machine-learned potential)

Start: C#[N+][O-].CC(=O)NC=N
* CC(=O)NC1NC=NO1, activation energy 14.8 ± 0.6 kcal/mol, energy change -36.6 ± 0.6 kcal/mol  ([3+2] cycloaddition)
* CC1(NC=N)OC=NO1, activation energy 24.2 ± 0.6 kcal/mol, energy change -22.4 ± 0.6 kcal/mol  ([3+2] cycloaddition)
* CC(=O)N(C=N)/C=N\O, activation energy 30.2 ± 0.6 kcal/mol, energy change -25.6 ± 0.6 kcal/mol  (addition)


Start: C#[N+][O-].N=Cc1ccccc1
* C1=NOC(c2ccccc2)N1, activation energy 12.6 ± 0.8 kcal/mol, energy change -38.5 ± 0.8 kcal/mol  ([3+2] cycloaddition)
* N=CC1=CC=C[C@H]2ON=C[C@@H]12, activation energy 23.0 ± 0.8 kcal/mol, energy change -11.8 ± 0.8 kcal/mol  (cycloaddition)
* [NH-]/C=C1\C=CC=CC1C=[N+]=O, activation energy 24.8 ± 0.8 kcal/mol, energy change +23.6 ± 2.2 kcal/mol  (addition)
* N=Cc1ccccc1.[C-]#[N+]O, activation energy 69.3 ± 0.8 kcal/mol, energy change +14.7 ± 0.8 kcal/mol  (hydrogen shift, carried by another molecule)


Start: C#[N+][O-].C=CCC=N
* N=CCC1C=NOC1, activation energy 15.0 ± 0.6 kcal/mol, energy change -43.6 ± 0.6 kcal/mol  ([3+2] cycloaddition)
* C=CCC(=N)ON=C, activation energy 35.8 ± 0.6 kcal/mol, energy change -35.9 ± 0.6 kcal/mol  (addition)


Start: C#[N+][O-].N=Cc1ccncc1
* N=CC1=CC2ON=CN2C=C1, activation energy 16.7 ± 0.8 kcal/mol, energy change -13.8 ± 0.8 kcal/mol  (cycloaddition)
* N=CC1=CC=N[C@H]2C=NO[C@@H]12, activation energy 19.3 ± 0.8 kcal/mol, energy change -16.6 ± 0.8 kcal/mol  ([3+2] cycloaddition)
* N=CC1=CC=N[C@H]2ON=C[C@@H]12, activation energy 22.4 ± 0.8 kcal/mol, energy change -18.0 ± 0.8 kcal/mol  ([3+2] cycloaddition)
* C#N.c1cc(C2NO2)ccn1, activation energy 56.4 ± 0.8 kcal/mol, energy change -6.2 ± 0.8 kcal/mol